Calculated barriers (electronic energies, gas phase; from a machine-learned potential, ±0.5 kcal/mol)

{
  "reactant": "NC[SiH2]CS",
  "reactions_kcal_mol": [
    {
      "product": "[NH3+]C[SiH-]CS",
      "barrier": 55,
      "type": "[1,3] hydrogen shift"
    },
    {
      "product": "NC[SiH]1CS1.[H][H]",
      "barrier": 58,
      "type": "loss of hydrogen"
    },
    {
      "product": "C[SiH](S)CN",
      "barrier": 67
    },
    {
      "product": "C=S.NC[SiH3]",
      "barrier": 72
    },
    {
      "product": "SC[SiH]1CN1.[H][H]",
      "barrier": 75,
      "type": "loss of hydrogen"
    },
    {
      "product": "C1N[SiH2]1.CS",
      "barrier": 82,
      "type": "loss of methanethiol"
    }
  ]
}